Easiest reactions found, calculated (gas phase, no zero-point energy; products apart)

# C/C=C1/C(S)=CC1Cl

| product | barrier (kcal/mol) | reaction energy (kcal/mol) |
|---|---|---|
| CC=C=C(S)/C=C/Cl | 37.9 ± 0.6 | 7.9 ± 0.6 |
| C/C=C1\C=CC1=S.Cl | 52.0 ± 0.6 | 14.1 ± 0.6 |
| C/C=C1/C(=S)CC1Cl | 55.1 ± 0.6 | -7.0 ± 0.6 |
| CC(Cl)C1=C(S)C=C1 | 55.2 ± 2.1 | 35.2 ± 0.6 |
| C=CC1=CC=C1S.Cl | 63.5 ± 0.7 | 49.9 ± 0.6 |
| C/C=C\C(Cl)C=C=S | 64.5 ± 0.6 | 0.2 ± 0.6 |

* * *

# N#CSC(F)(F)C1(F)C[SiH2]1

| product | barrier (kcal/mol) | reaction energy (kcal/mol) |
|---|---|---|
| FC(F)=C(F)C[SiH2]N=C=S | 21.3 ± 0.7 | -47.1 ± 0.7 |
| N#CS/C(F)=C(\F)C[SiH2]F | 38.0 ± 0.7 | -56.0 ± 0.7 |
| C=C([SiH2]F)C(F)(F)SC#N | 40.3 ± 0.7 | -63.6 ± 0.7 |
| FC(F)=C(F)[SiH2]CN=C=S | 56.7 ± 2.1 | -14.3 ± 0.7 |
| FC(F)(N=C=S)C1(F)C[SiH2]1 | 64.2 ± 0.7 | -10.7 ± 0.7 |
| F.N#CSC(F)(F)C1=C[SiH2]1 | 67.7 ± 0.7 | 13.1 ± 0.7 |
| FC1(F)S[C]N[Si@H]2C[C@]21F | 68.9 ± 0.7 | 5.6 ± 0.7 |